[4+2] cycloaddition: 12 computed examples (gas phase, no zero-point energy; relative to separate molecules)

(reaction energy, barrier; kcal/mol)
C=C1OC=C1Cl.N=C(CN)CF → NC[C@]1(CF)NCC2=C(Cl)[C@@H]1O2: 4.7 ± 0.9, 30.5 ± 0.8
C=C(P)C#CBr.N=C1C(=N)C1Br → N=C1[C@H](Br)[C@]12NCC(P)=C=C2Br: -29.3 ± 0.8, 24.6 ± 0.9
ClC1C=C=C=C1.O=C(O)C1OS1 → O[C@]1([C@@H]2OS2)O[C@@H]2C#C[C@H]1[C@H]2Cl: -10.5 ± 0.8, 24.2 ± 0.9
C#CC1=CC1C.C=NC(=S)Cl → C#C[C@]12CN=C(Cl)S[C@H]1[C@@H]2C: -67.4 ± 0.8, 4.8 ± 0.8
C#CCONC.FC1=CN=CC1 → CNOCC1=C[C@H]2C[C@]1(F)C=N2: -41.8 ± 0.8, 19.0 ± 0.8
C=C1N/C1=C/C.CC1=C(S)ON1 → C[C@H]1C2=C(C[C@@]3(C)NO[C@@]13S)N2: -15.8 ± 0.9, 35.0 ± 0.9
C=C1OC=C1Cl.N=C(CN)CF → NC[C@]1(CF)NCC2=C(Cl)[C@H]1O2: 9.2 ± 0.9, 28.8 ± 0.8
C#C/C(P)=C\C.CC1(N=S)N=N1 → C[C@H]1C(P)=C=CN2N1[C@@]2(C)N=S: 2.5 ± 2.2, 26.6 ± 2.2
N=C=NC=O.O=C=C1CC1P → N=C1N=CO[C@]2(C[C@H]2P)C1=O: -37.2 ± 0.8, 42.3 ± 0.8
O=C/C=C\CS.[SiH3]CC1=CN1 → [SiH3]C[C@]12N[C@H]1OC=C[C@@H]2CS: -69.7 ± 0.8, 9.3 ± 0.8
C/C=N/C(F)=S.O/C=C/CS → C[C@H]1N=C(F)S[C@@H](O)[C@@H]1CS: -34.8 ± 0.8, 7.2 ± 0.8
C#CC1=CC1C.C=NC(=S)Cl → CC1C=C1C1=CCN=C(Cl)S1: -61.0 ± 0.8, 13.0 ± 0.8